Loss of hydrogen cyanide, calculated barrier and reaction energy (gas phase, no zero-point energy; products apart; closed-shell steps only; machine-learned potential)

(barrier, reaction energy; kcal/mol)
C=NOC1=NCC1(C)OC>>C#N.COC1(C)CNC1=O  26.7 ± 0.7  -47.9 ± 0.7
C=NN(C(=C)C)C(O)(Br)OC>>C#N.COC(O)(Br)N=C(C)C  34.9 ± 0.8  -19.2 ± 0.8
C=C=C(Cl)C(C)C=N>>C#N.C=C/C(Cl)=C\C  37.0 ± 0.6  -7.0 ± 0.6
C=NOC(C)(Cl)CN>>C#N.CC(O)(Cl)CN  53.6 ± 0.6  -31.4 ± 0.6
N=COCBr>>C#N.OCBr  65.7 ± 0.3  +10.7 ± 0.4
CCC(N)NC=N>>C#N.CCC(N)N  67.2 ± 0.5  +17.4 ± 0.5
CC#CC(=O)C#N>>C#N.C=C=C=C=O  69.3 ± 0.5  +28.5 ± 0.5
C=NP1CC[C@H](C)[C@]1(C)C=N>>C#N.C=NP1CC[C@H](C)[C@H]1C  99.3 ± 0.9  +8.2 ± 0.8
CCCCCCCC=N>>C#N.CCCCCCC  101.6 ± 0.6  +8.7 ± 0.6
C/C=C/C(C)(CC)CC=N>>C#N.C/C=C/C(C)(C)CC  103.3 ± 0.7  +7.4 ± 0.7